Easiest reactions found, calculated (electronic energies, gas phase; reactants and products apart; closed-shell steps only)

{
  "reactant": "O=C(O)/C(=C\\c1ccc(Cl)cc1)C1CC1",
  "reactions_kcal_mol": [
    {
      "product": "C=C/C=C(\\Cc1ccc(Cl)cc1)C(=O)O",
      "barrier": 64,
      "reaction_energy": -13,
      "error": 1
    }
  ]
}
{
  "reactant": "C/C=C(\\Cl)OC1CCN1",
  "reactions_kcal_mol": [
    {
      "product": "C1=NCC1.CCC(=O)Cl",
      "barrier": 24,
      "reaction_energy": -3,
      "error": 1
    },
    {
      "product": "C1=NCC1.CC=C=O.Cl",
      "barrier": 26,
      "reaction_energy": 27,
      "error": 1
    },
    {
      "product": "C1=CNC1.CCC(=O)Cl",
      "barrier": 35,
      "reaction_energy": 6,
      "error": 1
    }
  ]
}
{
  "reactant": "CC1=CNC1=O.OC/C=C(\\O)F",
  "reactions_kcal_mol": [
    {
      "product": "CC1=CN[C@@]1(O)[C@H](CO)C(=O)F",
      "barrier": 15,
      "reaction_energy": -30,
      "error": 1,
      "type": "addition"
    },
    {
      "product": "C[C@@H]1C(=O)N[C@H]1[C@@](O)(F)/C=C/O",
      "barrier": 29,
      "reaction_energy": -45,
      "error": 1,
      "type": "addition"
    },
    {
      "product": "C[C@@H]1C(=O)N[C@H]1OC/C=C(\\O)F",
      "barrier": 39,
      "reaction_energy": -35,
      "error": 1,
      "type": "addition"
    }
  ]
}
{
  "reactant": "OCCCC(=[OH+])O[B-](F)(F)F",
  "reactions_kcal_mol": [
    {
      "product": "F[B-](F)(F)OC1=[O+]CCC1.O",
      "barrier": 47,
      "reaction_energy": 9,
      "error": 1,
      "type": "loss of water"
    },
    {
      "product": "C=CCC(=[OH+])O[B-](F)(F)F.O",
      "barrier": 69,
      "reaction_energy": 12,
      "error": 1,
      "type": "loss of water"
    },
    {
      "product": "F.OCC/C=C(/O)OB(F)F",
      "barrier": 81,
      "reaction_energy": 43,
      "error": 1,
      "type": "loss of hydrogen fluoride"
    },
    {
      "product": "C=CC(=[OH+])O[B-](F)(F)F.CO",
      "barrier": 85,
      "reaction_energy": 25,
      "error": 1,
      "type": "loss of methanol"
    },
    {
      "product": "O[C@@H]1CC[C@]1(O)[OH+][B-](F)(F)F",
      "barrier": 86,
      "reaction_energy": 24,
      "error": 1
    },
    {
      "product": "O=CCCC(=[OH+])O[B-](F)(F)F.[H][H]",
      "barrier": 93,
      "reaction_energy": 34,
      "error": 1,
      "type": "loss of hydrogen"
    }
  ]
}
{
  "reactant": "F/C(=C/c1ccc(C(F)(F)F)cc1)C1CC1",
  "reactions_kcal_mol": [
    {
      "product": "C/C=C\\C(F)=C/c1ccc(C(F)(F)F)cc1",
      "barrier": 62,
      "reaction_energy": -7,
      "error": 2
    },
    {
      "product": "F[C@@H]1C=C2C=CC(C(F)(F)F)=C[C@@H]2[C@H]2C[C@H]21",
      "barrier": 90,
      "reaction_energy": 14,
      "error": 2
    }
  ]
}
{
  "reactant": "FC/C=C(\\Cl)C1CC1",
  "reactions_kcal_mol": [
    {
      "product": "C=CC(F)(Cl)C1CC1",
      "barrier": 64,
      "reaction_energy": -2,
      "error": 1,
      "type": "[1,3] shift of a group"
    },
    {
      "product": "C=C/C=C(/Cl)CCF",
      "barrier": 66,
      "reaction_energy": -10,
      "error": 2
    },
    {
      "product": "C=C(C)/C(Cl)=C/CF",
      "barrier": 72,
      "reaction_energy": -10,
      "error": 2
    },
    {
      "product": "C=C=C(Cl)C1CC1.F",
      "barrier": 75,
      "reaction_energy": 25,
      "error": 1,
      "type": "loss of hydrogen fluoride"
    },
    {
      "product": "C=CC(Cl)=C1CC1.F",
      "barrier": 78,
      "reaction_energy": 19,
      "error": 1,
      "type": "loss of hydrogen fluoride"
    },
    {
      "product": "FC/C(Cl)=C/C1CC1",
      "barrier": 82,
      "reaction_energy": -1,
      "error": 1
    }
  ]
}
{
  "reactant": "N/C=C/C=C/C1CC1",
  "reactions_kcal_mol": [
    {
      "product": "N[C@@H]1C=C[C@H]1C1CC1",
      "barrier": 40,
      "reaction_energy": 16,
      "error": 1,
      "type": "ring closure (ring of 4)"
    },
    {
      "product": "C=CC/C=C/C=C/N",
      "barrier": 63,
      "reaction_energy": -5,
      "error": 2
    },
    {
      "product": "C(=C\\C1CN1)/C1CC1",
      "barrier": 77,
      "reaction_energy": 20,
      "error": 2
    }
  ]
}
{
  "reactant": "CC1=CCB1O",
  "reactions_kcal_mol": [
    {
      "product": "C=C/C(C)=B\\O",
      "barrier": 35,
      "reaction_energy": 29,
      "error": 1,
      "type": "ring opening"
    },
    {
      "product": "C=C/C(C)=B/O",
      "barrier": 35,
      "reaction_energy": 29,
      "error": 1,
      "type": "ring opening"
    },
    {
      "product": "C/C=C(/C)B=O",
      "barrier": 50,
      "reaction_energy": -20,
      "error": 1
    },
    {
      "product": "C/C=C/CB=O",
      "barrier": 54,
      "reaction_energy": -17,
      "error": 1
    },
    {
      "product": "CC1C=CB1O",
      "barrier": 90,
      "reaction_energy": 4,
      "error": 1
    }
  ]
}
{
  "reactant": "O=[N+]([O-])/C=C(\\O)C1CC1",
  "reactions_kcal_mol": [
    {
      "product": "O=C(/C=[N+](/[O-])O)C1CC1",
      "barrier": 7,
      "reaction_energy": 3,
      "error": 1,
      "type": "[1,5] hydrogen shift"
    },
    {
      "product": "[O-][N+](O)=C=C(O)C1CC1",
      "barrier": 64,
      "reaction_energy": 48,
      "error": 1,
      "type": "[1,3] hydrogen shift"
    },
    {
      "product": "[O-]/[N+](O)=C/[C@]1(O)[C@@H]2C[C@@H]21",
      "barrier": 67,
      "reaction_energy": 45,
      "error": 1
    },
    {
      "product": "O=NO/C=C(\\O)C1CC1",
      "barrier": 75,
      "reaction_energy": 13,
      "error": 1,
      "type": "[1,2] shift of a group"
    },
    {
      "product": "O=C1[C@@H]2[C@H]1CCON2O",
      "barrier": 104,
      "reaction_energy": 32,
      "error": 2
    }
  ]
}
{
  "reactant": "O=C1S[C@@]2(Cl)CC[C@@H]1CO2",
  "reactions_kcal_mol": [
    {
      "product": "O=C(S)C1CC=C(Cl)OC1",
      "barrier": 49,
      "reaction_energy": 13,
      "error": 1
    },
    {
      "product": "OC1=C2CCC(Cl)(OC2)S1",
      "barrier": 72,
      "reaction_energy": 54,
      "error": 1,
      "type": "[1,3] hydrogen shift"
    },
    {
      "product": "O=C1SC(Cl)=CCC1CO",
      "barrier": 74,
      "reaction_energy": 7,
      "error": 1
    },
    {
      "product": "O=C1S[C@@]2(CCl)C[C@@H]1CO2",
      "barrier": 78,
      "reaction_energy": 0,
      "error": 1
    }
  ]
}
{
  "reactant": "C=C/C=N/CC(C)(O)CC",
  "reactions_kcal_mol": [
    {
      "product": "C=C=CNCC(C)(O)CC",
      "barrier": 74,
      "reaction_energy": 21,
      "error": 1,
      "type": "[1,3] hydrogen shift"
    },
    {
      "product": "C.C=C/C=N/CC(=O)CC",
      "barrier": 90,
      "reaction_energy": 11,
      "error": 1,
      "type": "loss of methane"
    },
    {
      "product": "C.C=C/C=N/C=C(\\O)CC",
      "barrier": 112,
      "reaction_energy": 11,
      "error": 1,
      "type": "loss of methane"
    }
  ]
}
{
  "reactant": "O=C/C(=C/Cl)C1CC1",
  "reactions_kcal_mol": [
    {
      "product": "C=CC/C(C=O)=C\\Cl",
      "barrier": 64,
      "reaction_energy": -7,
      "error": 1
    },
    {
      "product": "C=C(C)/C(C=O)=C\\Cl",
      "barrier": 74,
      "reaction_energy": -9,
      "error": 2
    },
    {
      "product": "C=C/C=C(/C=O)CCl",
      "barrier": 85,
      "reaction_energy": -12,
      "error": 2
    }
  ]
}